Ring opening, calculated (electronic energies, gas phase)

barrier, reaction energy in kJ/mol
CCSCCSC1=CN1 → CCSCCS[C]C=N: 35 ± 3, -54 ± 3
N/C(F)=C1\NOC=CO1 → N=C(O/C=C\[O-])C(=[NH2+])F: 60 ± 3, 14 ± 9
O=NC1CC2=C1C(=O)C2 → C=C1CC(N=O)C1=C=O: 87 ± 3, -122 ± 3
C=C1C(S)=CN1SC → C=C=C(S)/C=N/SC: 97 ± 2, -40 ± 2
C1CCC2=C(C1)CO2 → C=C1CCCCC1=O: 107 ± 1, -130 ± 1
CC1=C(Cl)PN1 → CC(=N)C(=P)Cl: 113 ± 2, 9 ± 2
C[C@]1(Br)C(N)=N[C@]1(N)O → C/C(Br)=C(N)\N=C(/N)O: 128 ± 3, -44 ± 3
C#C[C@]1(C)[C@H](Cl)N1CC → C#C[C-](C)/[N+](=C/Cl)CC: 152 ± 3, 63 ± 3
C[C@H]1C2=C(O)[C@@H]21 → C/C=C1C=C/1O: 152 ± 1, -63 ± 1
C1CC12OP2 → [O-][PH+]=C1CC1: 158 ± 8, -32 ± 2
Br/C=C\C1C=CC1 → C=C/C=C\C=C/Br: 159 ± 2, -62 ± 2
FC1(F)C=CC1 → C=CC=C(F)F: 180 ± 2, -17 ± 2
O=C1C[C@]12O[C@H](Br)NS2 → O=C1C/C1=[O+]/C(Br)N[S-]: 195 ± 9, 192 ± 9